Calculated reaction energies (gas phase, electronic energies; reactants and products apart; ±0.5 kcal/mol)

N#CC([CH3:1])=[NH:2].[CH:3]#[N:4]>>N#CC(=[CH2:1])[NH:2][CH:3]=[NH:4]
broken C1-H5; formed N2-C3, H5-N4
reaction energy -11.3 kcal/mol

N#CC([CH3:1])=[NH:2].[CH:3]#[N:4]>>N#CC(=[CH2:1])[NH2:2].[C-:3]#[NH+:4]
broken C1-H5, C3-H6; formed N2-H6, H5-N4
reaction energy 17.3 kcal/mol

CC(C#N)=[NH:1].[CH:2]#[N:3]>>C/C(C#N)=[N:1]/[CH:2]=[NH:3]
broken N1-H4; formed N1-C2, H4-N3
reaction energy -8.0 kcal/mol

CC(C#N)=[NH:1].[CH:2]#[N:3]>>C/C(C#N)=[N:1]\[CH:2]=[NH:3]
broken N1-H4; formed N1-C2, H4-N3
reaction energy -6.2 kcal/mol

N#CC([CH3:1])=[NH:2].[CH:3]#[N:4]>>N#CC(=[CH2:1])[NH:2][N:4]=[CH2:3]
broken C1-H5; formed N2-N4, H5-C3
reaction energy 17.1 kcal/mol

CC(C#[N:2])=[NH:1].[CH:3]#[N:4]>>CC1=C=[N:2][N:4]=[CH:3][NH:1]1
formed N1-C3, N2-N4
reaction energy 47.7 kcal/mol

---

CP(C)[C:1](C)=[NH:2].[FH:3]>>CP(C)[C:1](C)([NH2:2])[F:3]
broken F3-H4; formed C1-F3, N2-H4
reaction energy -13.5 kcal/mol

C[C:1](=N)[P:2](C)C.[FH:3]>>C[CH:1]=N.C[P:2](C)[F:3]
broken C1-P2, F3-H4; formed C1-H4, P2-F3
reaction energy -11.8 kcal/mol

C[C:1](=N)[P:2](C)C.[FH:3]>>C[C:1](=N)[F:3].C[PH:2]C
broken C1-P2, F3-H4; formed C1-F3, P2-H4
reaction energy 4.3 kcal/mol